Computed activation energies (gas phase, no zero-point energy; relative to separate molecules; closed-shell steps only; ±0.018 eV)

# C#CC=C.NO
* C=C/[C-]=C\[NH2+]O, activation energy 1.42 eV
* C=C=CCNO, activation energy 1.60 eV
* C#CCCON, activation energy 2.24 eV
* C#CC(C)NO, activation energy 2.36 eV
* C=C=CCON, activation energy 2.36 eV
* CC=C=CON, activation energy 2.46 eV


# C#CC.NO
* C=C(C)ON, activation energy 2.10 eV
* C/C=C/ON, activation energy 2.28 eV


# C#CCCl.NO
* C=C(CCl)ON, activation energy 2.05 eV
* NO/C=C/CCl, activation energy 2.08 eV
* C#CCON.Cl, activation energy 2.24 eV


# C#CC1CC1.NO
* NO/C=C/C1CC1, activation energy 2.21 eV


# C#CS.NO
* C=C=S.NO, activation energy 1.32 eV
* NO/C=C/S, activation energy 1.82 eV


# C#Cc1ccco1.NO
* O[NH2+]/C=[C-]\c1ccco1, activation energy 1.37 eV
* NOC=C=C1CC=CO1, activation energy 2.47 eV